Loss of hydrogen sulfide, calculated barrier and reaction energy (gas phase, no zero-point energy; products apart; closed-shell steps only; machine-learned potential, ±2 kJ/mol)

(barrier, reaction energy; kJ/mol)
- CNCC(S)CSC → CNC/C=C/SC.S: 309, 90
- C[C@H](F)[C@@](C)(S)N(C)C → C/C(F)=C(/C)N(C)C.S: 180, 77
- CNCC(S)CSC → CNC/C=C\SC.S: 301, 89
- C#C[C@](C)(O)[C@@H](C)S → C#CC(C)(O)C=C.S: 318, 111
- COCCC(S)CO → COCCCC=O.S: 327, 36
- COCCC(S)CO → COCC/C=C/O.S: 311, 74